Calculated barriers (electronic energies, gas phase; relative to separate molecules; closed-shell steps only; machine-learned potential)

{"reactant": "C1NOCO1.FC1=C(Cl)S1", "reactions_kj_mol": [{"product": "F/C([S-])=C(\\Cl)[NH+]1COCO1", "barrier": 29, "error": 9}]}

{"reactant": "C=C1CC(O)(O)OC1(C)Br", "reactions_kj_mol": [{"product": "Br.C=C1CC(O)(O)OC1=C", "barrier": 141, "error": 3, "type": "loss of hydrogen bromide"}, {"product": "C=C1CC(=O)OC1(C)Br.O", "barrier": 179, "error": 3, "type": "loss of water"}, {"product": "C=C1CC(O)(O)OC1CBr", "barrier": 243, "error": 3}, {"product": "C=C1C=C(O)OC1(C)Br.O", "barrier": 285, "error": 3, "type": "loss of water"}, {"product": "C=C(C)C(C)(Br)OC(=O)O", "barrier": 342, "error": 3}]}

{"reactant": "C=C(N)OP(C)C", "reactions_kj_mol": [{"product": "CP(C)CC(N)=O", "barrier": 158, "error": 2, "type": "[1,3] shift of a group"}, {"product": "C=PC.CC(N)=O", "barrier": 166, "error": 2}, {"product": "CC(=N)OP(C)C", "barrier": 247, "error": 2, "type": "[1,3] hydrogen shift"}, {"product": "C=C=N.CP(C)O", "barrier": 262, "error": 2}, {"product": "C=C(N)O.C=PC", "barrier": 266, "error": 2}]}

{"reactant": "CC1SN=COC1=S", "reactions_kj_mol": [{"product": "CC1=C(S)OC=NS1", "barrier": 264, "error": 2, "type": "[1,3] hydrogen shift"}, {"product": "C[C-]1[S+]2N=COC12S", "barrier": 277, "error": 2}, {"product": "CC(=S)C(=S)OC=N", "barrier": 289, "error": 9}, {"product": "C=CC(=S)O/C=N\\S", "barrier": 293, "error": 9}]}

{"reactant": "[SiH3]C1=CCNOC1", "reactions_kj_mol": [{"product": "C=C([SiH3])CCN=O", "barrier": 227, "error": 2}, {"product": "N=C/C=C(/[SiH3])CO", "barrier": 256, "error": 9}, {"product": "NC/C=C(/[SiH3])C=O", "barrier": 279, "error": 2}, {"product": "O/C=C(/[SiH3])C1CN1", "barrier": 319, "error": 2}]}

{"reactant": "CCCCCOCN", "reactions_kj_mol": [{"product": "C=N.CCCCCO", "barrier": 250, "error": 2}, {"product": "C=N.CCCCC=O.[H][H]", "barrier": 308, "error": 2}]}

{"reactant": "CC(C)(C)/C=[O+]/C(C)(C)C", "reactions_kj_mol": [{"product": "CC(C)C/[O+]=C/C(C)(C)C", "barrier": 151, "error": 2}, {"product": "C[C+](C)CCOC(C)(C)C", "barrier": 181, "error": 2}, {"product": "CC(C)=[O+]C(C)C(C)(C)C", "barrier": 237, "error": 2, "type": "[1,3] shift of a group"}]}

{"reactant": "CCC(C)(C)C(S)(CC)CF", "reactions_kj_mol": [{"product": "C/C=C(\\CF)C(C)(C)CC.S", "barrier": 252, "error": 4, "type": "loss of hydrogen sulfide"}, {"product": "CCC(=S)CF.CCC(C)C", "barrier": 320, "error": 3}, {"product": "CCC(=S)C(C)(C)CC.CF", "barrier": 342, "error": 3, "type": "loss of fluoromethane"}, {"product": "CC=C(C)C.CCC(S)CF", "barrier": 397, "error": 3}, {"product": "C=C(C)CC.CCC(S)CF", "barrier": 408, "error": 3}]}